C=CC1=CC(=O)NC1=O with 10 partners: lowest calculated barriers found (gas phase, electronic energies; relative to separate molecules; machine-learned potential)

| partner | products | barrier (kcal/mol) | reaction energy (kcal/mol) |
|---|---|---|---|
| methanethiol | CSC/C=C1\CC(=O)NC1=O | 27 ± 1 | -22 ± 1 |
| 2-methoxybutadiene | C=C[C@@]1(OC)CCC=C2C(=O)NC(=O)[C@@H]21 | 21 ± 1 | -34 ± 1 |
| dimethylamine | C[NH+](C)C/C=C1\C=C([O-])NC1=O | 16 ± 1 | 10 ± 1 |
| phosphine | O=C1C/C(=C\CP)C(=O)N1 | 32 ± 2 | -26 ± 1 |
| hydrogen fluoride | C=CC1=CC(O)(F)NC1=O | 35 ± 1 | 4 ± 1 |
| imidazole | O=C1NC(=O)[C@@H]2C1=CC[C@H]1NC=N[C@@H]21 | 27 ± 1 | -22 ± 1 |
| formic acid | CC(OC=O)C1=CC(=O)NC1=O | 38 ± 1 | -14 ± 1 |
| aniline | C=C[C@@]12C(=O)NC(=O)[C@@H]1[C@]1(N)C=C[C@H]2C=C1 | 26 ± 1 | 4 ± 1 |
| furan | C=C[C@@]12C(=O)NC(=O)[C@@H]1[C@H]1C=C[C@@H]2O1 | 16 ± 1 | -12 ± 1 |
| hydrogen bromide | C=CC1=CC(O)(Br)NC1=O | 14 ± 1 | 3 ± 1 |